Computed reactions, easiest found (gas phase, electronic energies; reactants and products apart; closed-shell steps only; ±3 kJ/mol)

reaction, barrier, reaction energy (kJ/mol)
CSCC1=C(Cl)NN1F>>CSC/C(=N\F)C(=N)Cl,58,-191
CC(=O)NCOO.O=COO>>CC(=O)NCOOC(O)OO,170,-20
CC(=O)NCOO.O=COO>>CC(=O)N(C=O)COO.OO,213,+31
C=CN(C)C.O=CCOO>>C=CN(C)C.O.O=CC=O,111,-212
C=CN(C)C.O=CCOO>>CN(C)CCO/C=C/OO,217,+1
C=N[S+](N)[BH2-]C(O)COC>>C=NS.COCC(O)BN,298,-129